Lowest calculated barriers found (electronic energies, gas phase; relative to separate molecules; products apart, ions in contact; closed-shell steps only; ±0.6 kcal/mol)

From C=C(O)N(C)O.CCNCNO

| product | reaction energy (kcal/mol) | barrier (kcal/mol) | kind |
|---|---|---|---|
| CCN[C@H](C[C@@H](O)N(C)O)NO | -28 | 94 | addition |


From COC(N)SC#CCO

| product | reaction energy (kcal/mol) | barrier (kcal/mol) | kind |
|---|---|---|---|
| COC=N.OCC=C=S | -3 | 18 |  |
| COC=[NH2+].OCC#C[S-] | 12 | 20 | dissociation |
| CO.N=CSC#CCO | 16 | 58 | loss of methanol |
| C#CSC(N)OC.C=O | 21 | 76 | loss of formaldehyde |